Calculated reactions, lowest barriers found (electronic energies, gas phase; products apart; machine-learned potential, ±0.6 kcal/mol)

reactant: CC(C)OC1=NCC1
product: C=NC(=C)OC(C)C
barrier: 38.3 kcal/mol
reaction energy: +5.1 kcal/mol

reactant: CC(C)OC1=NCC1
product: C=CC.O=C1CCN1
barrier: 46.6 kcal/mol
reaction energy: +4.0 kcal/mol

reactant: CC(C)OC1=NCC1
product: C=CC.OC1=NCC1
barrier: 64.4 kcal/mol
reaction energy: +19.7 kcal/mol

reactant: CC(C)OC1=NCC1
product: CC(C)OC1=CCN1
barrier: 91.0 kcal/mol
reaction energy: +16.1 kcal/mol